Computed reactions and their energies (gas phase, no zero-point energy; products apart; closed-shell steps only)

C[C@@:1](C#C[C@@H]1CO1)([OH:2])[F:3] → C[C:1](C#CC1CO1)=[O:2].[FH:3] (loss of hydrogen fluoride): broken C1–F3, O2–H4; formed F3–H4; ΔE = 7.0 ± 0.6 kcal/mol

C[C@:1](F)([OH:2])[C:3]#C[C@@H]1CO1 → C(C1CO1)#[CH:3].C[C:1](F)=[O:2] (fragmentation): broken C1–C3, O2–H4; formed C3–H4; ΔE = 3.8 ± 0.6 kcal/mol

F[C@@:2](C#C[C@@H]1CO1)([CH3:1])[OH:3] → F[C:2](C#CC1CO1)=[CH2:1].[OH2:3] (loss of water): broken C1–H4, C2–O3; formed O3–H4; ΔE = 20.9 ± 0.6 kcal/mol


CO[C@:2]1(C=[CH2:1])[C@@H](C)[C:3]1(C)C → CO[C:2]1=C[CH2:1][C:3](C)(C)C1C ([1,3] shift of a group): broken C2–C3; formed C1–C3; ΔE = -29.2 ± 0.4 kcal/mol

C=[CH:1][C@@:2]1([O:3]C)[C@@H](C)C1(C)C → C=[C:1]=[C:2]1C(C)C1(C)C.C[OH:3] (loss of methanol): broken C1–H4, C2–O3; formed O3–H4; ΔE = 35.1 ± 0.4 kcal/mol


CCC(N)(C[CH3:3])[CH:2]=[CH2:1] → CC[C@@]1(N)C[CH2:3][C@H:2]1[CH3:1] (rearrangement): broken C3–H4; formed C1–H4, C2–C3; ΔE = 0.0 ± 0.6 kcal/mol

C=C[C:1](CC)([NH2:2])[CH2:3]C → C=C/[C:1](CC)=[CH:3]/C.[NH3:2] (loss of ammonia): broken C1–N2, C3–H4; formed N2–H4; ΔE = 10.7 ± 0.6 kcal/mol

C=[CH:1][C:2](N)(CC)C[CH3:3] → C=[CH2:1].CC[C:2]1(N)C[CH2:3]1 (loss of ethylene): broken C1–C2, C3–H4; formed C1–H4, C2–C3; ΔE = 30.8 ± 0.6 kcal/mol

C=[CH:1][C:2](CC)(CC)[NH2:3] → C=[CH2:1].CC[C:2](CC)=[NH:3] (loss of ethylene): broken C1–C2, N3–H4; formed C1–H4; ΔE = 16.2 ± 0.6 kcal/mol

C=C[C:1](N)([CH2:2]C)[CH2:3]C → C=C/[C:1](N)=[CH:3]/C.C[CH3:2] (loss of ethane): broken C1–C2, C3–H4; formed C2–H4; ΔE = 14.0 ± 0.6 kcal/mol


CC(/[O+]=C\[OH:1])=[O:2] → CC(OC=[O:1])=[OH+:2] ([1,5] hydrogen shift): broken O1–H3; formed O2–H3; ΔE = -1.3 ± 0.2 kcal/mol


C=C(C)[C:1](C(C)=O)([OH:2])[O:3]C → C=C(C)[C:1](C(C)=O)=[O:2].C[OH:3] (loss of methanol): broken C1–O3, O2–H4; formed O3–H4; ΔE = 12.2 ± 0.4 kcal/mol

C=C(C)[C:1](O)(C(C)=[O:4])[O:2][CH3:3] → C=C(C)/[C:1](O)=C(\C)[OH:4].[O:2]=[CH2:3] (loss of formaldehyde): broken C1–O2, C3–H5; formed O4–H5; ΔE = 23.8 ± 0.4 kcal/mol

COC(O)(C(=[CH2:1])[CH3:2])[C:3](C)=[O:4] → CO[C@]1(O)C(=[CH2:2])[CH2:1][C@@:3]1(C)[OH:4] (rearrangement): broken C2–H5; formed C1–C3, O4–H5; ΔE = 14.3 ± 0.4 kcal/mol

COC(C(C)=O)([C:2](C)=[CH2:1])[OH:3] → COC1(C(C)=O)[C:2](C)([CH3:1])[O:3]1 (rearrangement): broken O3–H4; formed C1–H4, C2–O3; ΔE = 10.1 ± 0.4 kcal/mol

C=[C:1](C)[C:2](OC)(C(C)=O)[OH:3] → C=[CH:1]C.CO[C:2](C(C)=O)=[O:3] (loss of propene): broken C1–C2, O3–H4; formed C1–H4; ΔE = 4.5 ± 0.4 kcal/mol


C=C(F)[C:1]1=NC=C[CH2:2]C1 → C=C(F)[CH:1]1C[CH:2]=CC=N1 ([1,5] hydrogen shift): broken C2–H3; formed C1–H3; ΔE = 2.7 ± 0.6 kcal/mol

C=C(F)C1=NC=[CH:1]C[CH2:2]1 → C=C(F)C1=[CH:2]C[CH2:1]C=N1 ([1,5] hydrogen shift): broken C2–H3; formed C1–H3; ΔE = -1.4 ± 0.6 kcal/mol

FC(C1=NC=[CH:2]CC1)=[CH2:1] → FC1=C2CC[CH:2](C=N2)[CH2:1]1 (ring closure (ring of 6)): formed C1–C2; ΔE = 36.5 ± 0.6 kcal/mol

C=C(F)C1=NC=C[CH2:1][CH2:2]1 → C=C(F)C(/N=C/C=[CH2:1])=[CH2:2] (ring opening): broken C1–C2; ΔE = 17.4 ± 0.6 kcal/mol

C=C(F)[C:1]1=NC=C[CH2:2][CH2:3]1 → C=C(F)[C:1]1([CH3:3])N=CC=[CH:2]1 (rearrangement): broken C2–C3, C2–H4; formed C1–C2, C3–H4; ΔE = 0.0 ± 0.6 kcal/mol

C=[C:1](C1=NC=[CH:3]CC1)[F:2] → C=[C:1]=C1CC[CH:3]([F:2])C=N1 ([1,5] shift of a group): broken C1–F2; formed F2–C3; ΔE = 17.2 ± 0.6 kcal/mol